Partners for CS(=O)(=O)CN=[N+]=[N-]: lowest calculated barriers found (gas phase, electronic energies; relative to separate molecules; products in contact; closed-shell steps only; from a machine-learned potential, ±0.9 kcal/mol)

| partner | products | barrier (kcal/mol) | reaction energy (kcal/mol) |
|---|---|---|---|
| dimethylborane | CB(C)O[SH](C)(=O)CN=[N+]=[N-] | 25.8 | +9.1 |
| cyclopentadiene | CS(=O)(=O)C/N=[N+]1/[N-][C@@H]2C=C[C@H]1C2 | 32.6 | +12.3 |
| pyridine | CS(=O)(=O)CN1N=N[C@@H]2C=NC=C[C@@H]21 | 37.6 | +5.9 |
| nitrone | C=[N+](C)OCS(C)(=O)=O.[N-]=[N+]=[N-] | 46.4 | +27.6 |
| methyl azide | CN1N=NS(C)(=O)(CN=[N+]=[N-])O1 | 76.4 | +64.2 |